Isomers by computed energy, eV (gas phase, electronic energies; best shapes found; from a machine-learned potential, ±0.02 eV)

C/C=C/C(=N)Cl < CC1C=C(Cl)N1 < CC1=[NH+][C-](Cl)C1
0.00, 1.05, 2.34

---

CC1=CC(Cl)=C([O-])/[N+]1=C\N < CC(N)=C=C(Cl)C(=O)C=N < CC1=C=C(Cl)C(=O)C(N)N1 < CC1=N[C@@H](N)[C@@]2(O)C(Cl)=C12 < CC1=C=C(Cl)C(=O)C([NH3+])[N-]1
0.00, 1.32, 1.73, 2.57, 2.64

---

C=CC(=N)/C=C(/C)F < C=CN=C=CC(C)F < C/C(F)=C/C1=NC1C < CC1=NC/1=C/C(C)F < CC(C)(F)/C=C1C=N\1
0.00, 0.63, 0.77, 1.18, 1.44

---

CCC(=O)C(C)=P < C=C(CC)C(=O)P < C=C(CC)C(O)=P < CCC1(C)PC1=O < CCC1(C)P=C1O
0.00, 0.22, 0.40, 0.57, 0.82